Easiest reactions found, calculated (electronic energies, gas phase; relative to separate molecules; products apart, ions in contact; closed-shell steps only; ±0.03 eV)

Start: N/N=C\O.N=C1OCNO1

| product | barrier (eV) | reaction energy (eV) |
|---|---|---|
| NN(C=O)C1(N)OCNO1 | 0.40 | -1.00 |
| N/N=C\OC1(N)OCNO1 | 0.91 | -0.52 |

Start: C=C(Cl)CN.FC1=C(S)CC1

| product | barrier (eV) | reaction energy (eV) |
|---|---|---|
| C[C@@](Cl)(CN)[C@]1(F)CCC1=S | 1.04 | -1.42 |
| NC[C@@H](Cl)C[C@@]1(F)CCC1=S | 1.14 | -1.36 |

Start: CC(=N)C(C)=C=S

| product | barrier (eV) | reaction energy (eV) |
|---|---|---|
| CC1=C(C)C(=S)N1 | 1.59 | 0.38 |
| C/C(N)=C1/CC1=S | 2.05 | 0.94 |
| C=C(N)C(C)=C=S | 2.91 | 0.25 |
| C=C=N.CC#CS | 2.93 | 2.21 |
| CC(=N)C1CC1=S | 3.07 | 0.82 |

Start: CCC1=C(O)[C@@H](C)[C@H](C)CC1

| product | barrier (eV) | reaction energy (eV) |
|---|---|---|
| CC[C@H]1CC[C@@H](C)[C@H](C)C1=O | 2.78 | -0.40 |

Start: C/C=N/C1C=C(CBr)N1C

| product | barrier (eV) | reaction energy (eV) |
|---|---|---|
| C/C=N/C=C\C(CBr)=N\C | 1.32 | -0.73 |
| C=N/C(=C\C=N/CC)CBr | 1.70 | -0.50 |
| C/C=N/C=C\C(CBr)=N/C | 1.95 | -0.73 |
| C=N/C(=C\C=N\CC)CBr | 1.96 | -0.65 |
| CC#N.CN1C=CC1CBr | 2.31 | 0.14 |

Start: C=C(S)CC(O)CO

| product | barrier (eV) | reaction energy (eV) |
|---|---|---|
| C=C(C)S.O=CCO | 1.89 | 0.64 |
| CC(=S)CC(O)CO | 2.44 | -0.14 |
| C[C@@]1(S)C[C@@H](O)CO1 | 2.50 | -0.45 |
| C[C@@]1(S)C[C@H](CO)O1 | 2.73 | 0.23 |
| O[C@@H]1COC[C@@H](S)C1 | 3.27 | -0.43 |
| C=C=S.CC(O)CO | 3.35 | 1.06 |
| C=C(S)CC=O.CO | 3.81 | 0.85 |

Start: C=CC(S)(S)Br.CC1=CCN1O

| product | barrier (eV) | reaction energy (eV) |
|---|---|---|
| C=CC(=S)S.CC1=[N+](O)CC1.[Br-] | 0.88 | -1.14 |
| C=C1[C@@H]([C@H](C)C(S)(S)Br)CN1O | 1.53 | -1.25 |
| C=C[C@@](S)(Br)S[C@@H]1CN(O)[C@H]1C | 1.94 | -1.29 |

Start: CO/C(=C\N)C(=S)/C=C\F

| product | barrier (eV) | reaction energy (eV) |
|---|---|---|
| COC1=C(/C=C\F)SC1N | 0.89 | 0.29 |
| COC1(CN)SC1=C=CF | 2.95 | 1.40 |